Isomers by computed energy, kcal/mol (electronic energies, gas phase; best shapes found; machine-learned potential, ±0.6 kcal/mol)

| isomer | energy |
|---|---|
| C=C[C@@H]1C[C@H]1S(C)(=O)=O | 0.0 |
| C=CC1CC1S(=C)(=O)O | 47.8 |
| C=C=CCC=S(C)(=O)O | 53.4 |
| C=CC1CC1=S(C)(=O)O | 56.0 |